Calculated relative energies of isomers, kcal/mol (gas phase, no zero-point energy; best shapes found; machine-learned potential)

COCC(O)B(S)C=C=C=N < COC[C@H](O)B1S[C@@H]1C#CN < COCC(O)[BH-]1[S+]=C1C#CN
0, 10 ± 1, 23 ± 1

---

C#CC(=O)C(=N)C(C)=P < C#CC(=O)C(=N)C(=C)P < C#CC1OCC(=P)C1=N
0, 3 ± 1, 4 ± 1

---

C=C1OCC=C(ON)C1(N)F < C=C[C@]1(ON)CC(=O)[C@@]1(N)F < C=C1OCC[C@]2(ON)N[C@]12F
0, 3 ± 1, 13 ± 1

---

COC(=N)N1COC(=[OH+])C1 < COCN(C#[NH+])CC(=O)O < COC[N+]1=CC(O)OC1=N < C=[O+]C[NH+]([C-]=N)CC(=O)O
0, 6 ± 1, 9 ± 1, 80 ± 2